Computed reactions and their energies (electronic energies, gas phase; reactants and products apart; from a machine-learned potential, ±0.6 kcal/mol)

reaction, reaction energy (kcal/mol)
CC#CC=N.[CH2-][S+](C)C>>CC(=C=C[NH-])C[S+](C)C  -11.9
C=C(C)C(N)(N)/C=N/C>>C=C(C)C(=N)/C=N/C.N  8.5
C=C(C)C(N)(N)/C=N/C>>C=C(C)C(N)([NH3+])/[C-]=N/C  59.8
C=C(C)C(N)(N)/C=N/C>>C/N=C/C1(N)NC1(C)C  5.2
CNC1N=CN1>>CN/C=N/C=N  -24.0
CNC1N=CN1>>C#N.CNC=N  -11.2
CNC1N=CN1>>C1=NCN1.C=N  24.2
O=C(F)[C@@H]1C[C@H](F)N2C[C@@H]1O2>>C=N[C@@H](F)C[C@H](C=O)C(=O)F  -37.7
O=C(F)[C@@H]1C[C@H](F)N2C[C@@H]1O2>>F.O=C=C1C[C@H](F)N2C[C@@H]1O2  33.1